Isomers, calculated energies in kcal/mol (gas phase, electronic energies; best shapes found; ±0.6 kcal/mol)

| isomer | energy |
|---|---|
| C=CC(=S)/C=C(/C)N | 0.0 |
| C/C(N)=C1/CCC1=S | 8.6 |
| C/C(N)=C1/CC=C1S | 23.9 |
| C/C=C1\S\C1=C(\C)N | 26.3 |
| C=CC(S)=C=C(C)N | 30.2 |
| CC(N)=C=C1SC1C | 34.4 |
| C/C=C(/S)C1=C(N)C1 | 44.8 |
| C=CC([S-])=C=C(C)[NH3+] | 59.6 |

---

| isomer | energy |
|---|---|
| C[C@H]1[C@H](Br)OC(=S)[C@@]1(C)Cl | 0.0 |
| CO[C@@H](Br)[C@H](C)C(Cl)=C=S | 36.9 |
| CO[C@@]1(Br)[C@H](C)[C@@]1(Cl)C=S | 44.6 |

---

| isomer | energy |
|---|---|
| NB1CSP1Br | 0.0 |
| NBC1SP1Br | 1.3 |
| NBS/C=P/Br | 11.4 |
| NBC(Br)P=S | 20.6 |
| NBP(Br)C=S | 24.5 |
| N/B=C\SPBr | 37.8 |

---

| isomer | energy |
|---|---|
| CN[C@@H]1C[C@](C)(Cl)CN1 | 0.0 |
| C/N=C/CC(C)(Cl)CN | 3.8 |
| CN/C=C/C(C)(Cl)CN | 9.7 |